Calculated reactions, lowest barriers found (gas phase, no zero-point energy; products in contact; from a machine-learned potential, ±0.7 kcal/mol)

{
  "reactant": "COC/[O+]=C(\\F)CP(C)C",
  "reactions_kcal_mol": [
    {
      "product": "C=[O+]COC(F)CP(C)C",
      "barrier": 37.9,
      "reaction_energy": 22.4,
      "type": "[1,5] hydrogen shift"
    },
    {
      "product": "C/[O+]=C(\\F)CP(C)C.C=O",
      "barrier": 56.2,
      "reaction_energy": 5.6,
      "type": "loss of formaldehyde"
    }
  ]
}